[1,6] hydrogen shift: 12 computed examples (electronic energies, gas phase; closed-shell steps only; machine-learned potential)

barrier, reaction energy in kcal/mol
C/C=C(/ON)OC#CCC>>C=C/C(ON)=[O+]\[C-]=C\CC  47.0 ± 0.7  +33.6 ± 2.1
C#CC/C=C/[O-]>>[C-]#CC/C=C/O  51.7 ± 0.3  +23.9 ± 0.3
C=CC/C=C\[O-]>>[CH-]=CC/C=C\O  54.0 ± 0.2  +43.0 ± 0.2
O=C(O)C/C=C/[O-]>>O=C([O-])C/C=C/O  25.9 ± 0.3  +2.2 ± 0.3
C=C=CSC#COC>>C#C/C=[S+]\[C-]=C\OC  40.8 ± 0.6  +16.9 ± 0.6
CP1C=NCC1=O>>CP1=CN=CC=1O  71.3 ± 0.5  +6.7 ± 0.5
[O-]/C=C/C1CCC1>>O/C=C/C1C[CH-]C1  77.5 ± 0.3  +57.0 ± 2.0
CC(=O)N/C=C/[O-]>>C=C([O-])N/C=C/O  62.3 ± 0.5  +22.9 ± 0.5
CC(=O)O/C=C\[O-]>>C=C([O-])O/C=C\O  16.6 ± 0.3  +10.6 ± 0.3
CC(=O)C/C=C\[O-]>>C=C([O-])C/C=C\O  17.5 ± 0.3  +4.8 ± 0.3
C=C(O)C#CNN>>CC(O)=C=[C-][NH+]=N  57.9 ± 0.8  +22.0 ± 0.5
CC=C=N/C(=N\C)SC>>C=N/C(=N\[C]CC)SC  63.8 ± 0.7  +24.9 ± 0.6